Calculated reactions (electronic energies, gas phase; relative to the pair in contact; products in contact; from a machine-learned potential, ±3 kJ/mol)

C=CC(=O)[CH2:1]C=C.[O-][N+]([O-])=[CH2:2] → C=C/C([O-])=[CH:1]\C=C.O=[N+]([O-])[CH3:2] (hydrogen transfer between molecules): broken C1–H3; formed H3–C2; Ea = 80 kJ/mol   ΔE = -3 kJ/mol

* * *

C=[N+:3]([O-])[O-:4].C[Si:2](C)(C)[CH:1]=N → C=[N:3][O-].C[Si:2](C)(C)[O:4][CH:1]=N (exchange): broken C1–Si2, N3–O4; formed C1–O4, Si2–O4; Ea = 127 kJ/mol   ΔE = -222 kJ/mol

C[Si](C)(C=N)[CH3:1].[O-][N+]([O-])=[CH2:2] → C[Si](C)(C=N)[CH2-:1].O=[N+]([O-])[CH3:2] (hydrogen transfer between molecules): broken C1–H3; formed H3–C2; Ea = 127 kJ/mol   ΔE = 120 kJ/mol